Loss of fluoromethane: 4 computed examples (gas phase, no zero-point energy; closed-shell steps only; machine-learned potential, ±0.03 eV)

barrier in eV
C/C=C(\C)C(F)(Cl)OC>>C/C=C(\C)C(=O)Cl.CF  3.23
CO[C@](O)(F)O[C@@H](N)C(C)=S>>CC(=S)C(N)OC(=O)O.CF  3.09
CNC(C)(F)CCl>>CC(=N)CCl.CF  4.02
COC1=C(N)C1F>>CF.NC1=CC1=O  2.83